Easiest reactions found, calculated (gas phase, electronic energies; ±0.5 kcal/mol)

NC(=O)C(=O)NF
1. NC(=O)/C(O)=N\F; ΔE 8.5 kcal/mol, barrier 48.8 kcal/mol  ([1,3] hydrogen shift)
2. N=C(O)C(=O)NF; ΔE 14.7 kcal/mol, barrier 51.4 kcal/mol  ([1,3] hydrogen shift)
3. NC(=O)NC(=O)F; ΔE -70.3 kcal/mol, barrier 56.4 kcal/mol
4. NC(=O)N(F)C=O; ΔE 1.6 kcal/mol, barrier 80.9 kcal/mol